Loss of hydrogen fluoride, calculated (electronic energies, gas phase; products apart, ions in contact; closed-shell steps only; from a machine-learned potential)

barrier, reaction energy in kcal/mol
CO[C@@](F)(Cl)[C@@H]1O[C@H]1N | CO/C(Cl)=C1\OC1N.F | 66.8 ± 0.6 | 30.9 ± 0.6
CC/C(=C\C(C)[SiH3])CF | C=C(/C=C(\C)[SiH3])CC.F | 73.5 ± 0.6 | 10.0 ± 0.6
CB1COC(O)(F)S1 | CB1COC(=O)S1.F | 30.1 ± 0.6 | -5.6 ± 0.6
N=C(F)NC1CNC1 | F.N=C=NC1CNC1 | 47.8 ± 0.6 | 19.1 ± 0.6
C/C=C/C[C@@](C)(F)[C@@H](C)N | C/C=C/C=C(\C)C(C)N.F | 59.4 ± 0.7 | 12.8 ± 0.7
CPCF | C=PC.F | 56.9 ± 0.3 | 10.1 ± 0.3
COC1=CC(C)(F)C(=S)C1 | COC1=CC(=S)C(C)=C1.F | 42.4 ± 0.7 | 6.4 ± 0.7
NCCPCF | C=PCCN.F | 56.5 ± 0.4 | 9.7 ± 0.4
CC1=COCC(N)(F)C1 | CC1=COCC(=N)C1.F | 47.1 ± 0.6 | 17.3 ± 0.6
O[C@@H]1CCO[C@]1(O)F | F.O=C1OCCC1O | 26.6 ± 0.6 | 1.2 ± 0.6
NPCCF | C=CPN.F | 60.6 ± 0.4 | 12.9 ± 0.4
FC(F)(F)CPC(F)(F)F | F.FC(F)=CPC(F)(F)F | 70.9 ± 0.7 | 29.2 ± 0.7
C=C(CCF)OCCC | C=CC(=C)OCCC.F | 63.6 ± 0.6 | 10.6 ± 0.6
CN1[C@@H](SN)C[C@@]1(F)C#N | CN1C(C#N)=CC1SN.F | 51.6 ± 0.7 | 22.4 ± 0.7
C[Si@@H]1CN[C@@H](F)OC1 | C[SiH]1CN=COC1.F | 35.4 ± 0.6 | 12.2 ± 0.6
CC(=C=O)N(F)SO | CC(=C=O)N=S=O.F | 2.3 ± 0.6 | -53.2 ± 0.6
CC(O)/C(O)=C(\F)CCF | C=C/C(F)=C(\O)C(C)O.F | 60.7 ± 0.7 | 9.6 ± 0.7
CS(=O)(=O)CPC(F)F | CS(=O)(=O)C/P=C/F.F | 59.1 ± 0.6 | 18.4 ± 0.6
C/C=C/C[C@@](C)(F)[C@@H](C)N | C/C=C/C/C(C)=C(\C)N.F | 62.5 ± 0.7 | 13.4 ± 0.7
C[C@@](N)(F)C[C@H](CN)CCl | C=C(N)CC(CN)CCl.F | 36.0 ± 0.7 | 19.0 ± 0.7
FC1(C=S)COCN1 | F.S=C=C1COCN1 | 48.6 ± 0.6 | 24.7 ± 0.6
[OH+]=C/C=C/CF | C=C=CC=[OH+].F | 68.7 ± 0.5 | 7.3 ± 0.4
C=C(F)C(NC)OC | C=C=C(NC)OC.F | 84.6 ± 0.6 | 23.6 ± 0.6
C=CC(F)(S)CN | C=C=C(S)CN.F | 62.7 ± 0.6 | 25.5 ± 0.5
CPF | C=P.F | 65.6 ± 0.2 | 38.7 ± 0.2